Calculated reaction path (gas phase, electronic energies; ±0.4 kcal/mol)

CC#CC(C=O)CC1CC1 → C=C=C1[C@@H](O)[C@@H]1CC1CC1

Reactant (Å):
C -0.18 -0.59 0.50
C 0.35 0.30 -0.64
C 0.61 -0.56 -1.87
O 1.70 -0.78 -2.33
C 0.82 -1.63 0.93
C 1.92 -1.23 1.87
C 0.80 -2.11 2.35
C -0.62 1.34 -1.00
C -1.45 2.14 -1.32
C -2.46 3.13 -1.70
H -0.43 0.06 1.34
H -1.11 -1.06 0.17
H 1.31 0.74 -0.35
H -0.30 -1.00 -2.32
H 1.08 -2.36 0.18
H 1.93 -0.20 2.21
H 2.90 -1.67 1.73
H 0.07 -1.67 3.01
H 1.02 -3.15 2.54
H -2.49 3.25 -2.78
H -2.22 4.10 -1.26
H -3.44 2.83 -1.35

Transition state (Å), 56.6 kcal/mol above it:
C -0.33 -0.54 1.00
C -0.09 0.55 -0.03
C -0.40 0.21 -1.44
O 0.10 0.77 -2.49
C 0.79 -1.55 1.01
C 2.02 -1.27 1.83
C 1.05 -2.34 2.26
C -1.19 1.52 -0.29
C -1.63 2.20 -1.23
C -1.72 2.68 -2.52
H -0.42 -0.07 1.98
H -1.29 -1.02 0.79
H 0.86 1.06 0.09
H -1.21 -0.51 -1.57
H 0.95 -2.07 0.07
H 2.03 -0.35 2.40
H 2.97 -1.57 1.44
H 0.42 -2.13 3.11
H 1.36 -3.36 2.15
H -0.65 1.56 -2.81
H -1.15 3.57 -2.75
H -2.65 2.55 -3.07

Product (Å), at 29.1 kcal/mol:
C -0.27 -0.48 0.70
C 0.18 0.44 -0.40
C -0.09 0.08 -1.84
O 0.93 0.33 -2.76
C 0.75 -1.55 0.98
C 1.91 -1.24 1.89
C 0.82 -2.18 2.33
C -0.80 1.21 -1.20
C -1.65 2.17 -1.30
C -2.51 3.15 -1.41
H -0.43 0.10 1.61
H -1.23 -0.92 0.44
H 1.14 0.93 -0.25
H -0.67 -0.82 -2.02
H 0.97 -2.20 0.14
H 1.92 -0.25 2.34
H 2.88 -1.65 1.65
H 0.13 -1.83 3.08
H 1.07 -3.23 2.40
H 0.53 0.72 -3.55
H -2.20 4.13 -1.72
H -3.56 3.00 -1.18

Bond lengths, start to saddle to product (Å; atoms in order): C10–H20 1.09, 1.58, 4.45; C3–C8 2.42, 1.91, 1.48; O4–H20 5.83, 1.14, 0.96


O=C(CC1CO1)OO → O=C(/C=C/CO)OO

Reactant (Å):
C 0.58 0.03 -0.44
C 0.27 -1.34 0.09
O -0.73 -1.99 -0.14
O 1.27 -1.81 0.84
O 0.99 -3.15 1.29
C -0.65 0.88 -0.46
C -0.56 2.33 -0.27
O -1.00 1.47 0.78
H 1.36 0.49 0.17
H 0.97 -0.10 -1.45
H 0.10 -3.28 0.90
H -1.49 0.48 -1.02
H -1.32 2.97 -0.70
H 0.41 2.78 -0.12

Transition state (Å), 55.2 kcal/mol above it:
C 0.51 0.05 -0.17
C 0.33 -1.37 0.08
O -0.72 -1.96 0.22
O 1.52 -2.01 0.16
O 1.31 -3.40 0.46
C -0.66 0.79 -0.56
C -0.56 2.23 -0.42
O -0.87 1.72 0.90
H 0.09 0.89 0.93
H 1.47 0.38 -0.54
H 0.33 -3.42 0.49
H -1.61 0.33 -0.77
H -1.36 2.85 -0.80
H 0.43 2.68 -0.50

Product (Å), at -11.7 kcal/mol:
C 0.49 -0.12 -0.28
C 0.33 -1.57 -0.44
O -0.69 -2.21 -0.36
O 1.52 -2.15 -0.68
O 1.37 -3.57 -0.82
C -0.56 0.65 -0.02
C -0.48 2.13 0.15
O -1.07 2.54 1.38
H -0.58 2.14 2.10
H 1.49 0.28 -0.39
H 0.40 -3.65 -0.69
H -1.54 0.19 0.09
H -1.06 2.63 -0.62
H 0.56 2.47 0.07

Changing bonds at start, saddle and product (Å; atoms numbered as listed): C1–H9 1.09, 1.44, 3.45; C6–O8 1.43, 1.74, 2.41; O8–H9 2.63, 1.27, 0.96